Calculated reactions and barriers (gas phase, electronic energies; products apart; machine-learned potential)

CCN1O[C@@H](Cl)O[CH2:1][C@H:2]1[F:3] → CCN1OC(Cl)O[CH:1]=[CH:2]1.[FH:3] (loss of hydrogen fluoride): broken C1–H4, C2–F3; formed F3–H4; barrier 47.8 ± 0.7 kcal/mol; reaction energy 16.4 ± 0.7 kcal/mol

CC[N:1]1[C@H](F)CO[C@H:3](Cl)[O:2]1 → CC[NH:1]C(F)CO[C:3](Cl)=[O:2] (rearrangement): broken N1–O2, C3–H4; formed N1–H4; barrier 57.0 ± 2.1 kcal/mol; reaction energy -48.4 ± 0.7 kcal/mol

CC[N:1]1[O:2][C@@H](Cl)OC[C@H:3]1F → CC[NH:1][C@@:3]1(F)CO[C@H](Cl)[O:2]1 (rearrangement): broken N1–O2, C3–H4; formed N1–H4, O2–C3; barrier 68.2 ± 0.8 kcal/mol; reaction energy -40.7 ± 0.7 kcal/mol

F[C@@H]1CO[C@H](Cl)[O:3][N:2]1C[CH3:1] → F[C@H](CO[C@H](Cl)[OH:3])[N:2]1C[CH2:1]1 (rearrangement): broken C1–H4, N2–O3; formed C1–N2, O3–H4; barrier 75.4 ± 0.7 kcal/mol; reaction energy -15.1 ± 0.7 kcal/mol

F[C@@H]1CO[C@H](Cl)O[N:3]1[CH2:2][CH3:1] → F[C@@H]1CO[C@H](Cl)O[NH:3]1.[CH2:1]=[CH2:2] (loss of ethylene): broken C1–H4, C2–N3; formed N3–H4; barrier 83.0 ± 0.7 kcal/mol; reaction energy 26.6 ± 0.7 kcal/mol